Calculated reactions, lowest barriers found (gas phase, electronic energies; reactants and products apart; closed-shell steps only)

**C/C=C/NCC.F/C(Br)=C/S**
* CCNC[C@@H](C)[C@](F)(Br)C=S, activation energy 24.4 ± 0.8 kcal/mol, ΔE -23.1 ± 0.8 kcal/mol
* CC/N=C/[C@@H](C)[C@@H](S)[C@@H](F)Br, activation energy 30.4 ± 0.8 kcal/mol, ΔE -31.0 ± 0.8 kcal/mol
* CC/N=C/[C@@H](C)[C@H](S)[C@H](F)Br, activation energy 31.3 ± 0.8 kcal/mol, ΔE -31.2 ± 0.8 kcal/mol
* C=C[C@@H](NCC)[C@@H](S)[C@@H](F)Br, activation energy 36.9 ± 0.8 kcal/mol, ΔE -22.7 ± 0.8 kcal/mol
* CCNCC(C)S/C=C(/F)Br, activation energy 49.4 ± 0.8 kcal/mol, ΔE -19.4 ± 0.8 kcal/mol

**CN1CC1(S)S**
* CNCC(=S)S, activation energy 26.6 ± 0.4 kcal/mol, ΔE -20.6 ± 0.4 kcal/mol
* CN1CC1=S.S, activation energy 45.3 ± 0.4 kcal/mol, ΔE 15.8 ± 0.4 kcal/mol
* C/N=C(\S)CS, activation energy 58.6 ± 2.1 kcal/mol, ΔE -24.2 ± 0.4 kcal/mol
* CN(C)C(=S)S, activation energy 58.7 ± 0.4 kcal/mol, ΔE -29.7 ± 0.4 kcal/mol
* CN1CC1SS, activation energy 68.9 ± 0.5 kcal/mol, ΔE -5.6 ± 0.4 kcal/mol

**C=C=C1CC1C(=O)CO**
* CC#CC/C=C(\O)C=O, activation energy 43.4 ± 0.4 kcal/mol, ΔE -22.2 ± 0.4 kcal/mol
* OCC1=CCC#CCO1, activation energy 44.8 ± 0.4 kcal/mol, ΔE 19.4 ± 0.4 kcal/mol
* C=C=C=C/C=C(\O)CO, activation energy 60.0 ± 0.4 kcal/mol, ΔE -2.3 ± 0.4 kcal/mol
* C=C1OCC(=O)[C@@H]2C[C@@H]12, activation energy 79.5 ± 0.6 kcal/mol, ΔE -1.6 ± 0.4 kcal/mol

**C=C(F)C(C)N.C=C1[BH2-][NH2+]CC1**
* C=C1[BH2-][NH+](CC(F)C(C)N)CC1, activation energy 83.0 ± 0.9 kcal/mol, ΔE -24.0 ± 0.8 kcal/mol